Reactions found by calculation (gas phase, electronic energies; products apart; closed-shell steps only)

reactant: O=N[CH:2]([CH2:1]c1ccc(C(F)(F)F)cc1)[N+:3](=O)[O-:4]
product: O=N/[CH:2]=[CH:1]/c1ccc(C(F)(F)F)cc1.O=[N:3][OH:4]
bonds: broken C1-H5, C2-N3; formed O4-H5
reaction energy: 35 ± 5 kJ/mol
barrier: 203 ± 5 kJ/mol

reactant: O=NC(C[c:1]1ccc(C(F)(F)F)c[cH:2]1)[N+](=[O:3])[O-:4]
product: O=N[C@@H]1C[C@@:1]23C=CC(C(F)(F)F)=C[C@@H:2]2[O:4]N1[O:3]3
bonds: formed C1-O3, C2-O4
reaction energy: 125 ± 5 kJ/mol
barrier: 216 ± 5 kJ/mol

reactant: O=N[CH:1](Cc1ccc(C(F)(F)F)cc1)[N+](=O)[O-:2]
product: O=N/[C:1](Cc1ccc(C(F)(F)F)cc1)=[N+](/[O-])[OH:2]
bonds: broken C1-H3; formed O2-H3
reaction energy: 8 ± 5 kJ/mol
barrier: 234 ± 5 kJ/mol

reactant: O=N[C@H](CBr)[C@@H:1]1[CH2:2][O:3]1
product: O=NC(CBr)[C:1]([CH3:2])=[O:3]
bonds: broken C1-H4, C2-O3; formed C2-H4
reaction energy: -115 ± 2 kJ/mol
barrier: 251 ± 9 kJ/mol

reactant: O=[N:3][CH2:2][CH2:1][Br:4]
product: O=[N:3][Br:4].[CH2:1]=[CH2:2]
bonds: broken C1-Br4, C2-N3; formed N3-Br4
reaction energy: 70 ± 2 kJ/mol
barrier: 144 ± 2 kJ/mol

reactant: O=[N:2][CH2:1]CBr
product: [O-]/[NH+:2]=[CH:1]/CBr
bonds: broken C1-H3; formed N2-H3
reaction energy: -16 ± 1 kJ/mol
barrier: 214 ± 2 kJ/mol

reactant: O=N[CH2:2][CH2:1][Br:3]
product: O=N[CH:2]=[CH2:1].[BrH:3]
bonds: broken C1-Br3, C2-H4; formed Br3-H4
reaction energy: 72 ± 2 kJ/mol
barrier: 246 ± 2 kJ/mol

reactant: BrC[CH2:1]N=[O:2]
product: BrC/[CH:1]=N/[OH:2]
bonds: broken C1-H3; formed O2-H3
reaction energy: -68 ± 2 kJ/mol
barrier: 251 ± 2 kJ/mol

reactant: O=[N:3][CH2:2][CH2:1]Br
product: [O-][N+:3]([CH2:1]Br)=[CH2:2]
bonds: broken C1-C2; formed C1-N3
reaction energy: 6 ± 2 kJ/mol
barrier: 271 ± 2 kJ/mol

reactant: COc1ccc([CH:1](CCN)N=[O:2])cc1
product: COc1ccc(/[C:1](CCN)=N\[OH:2])cc1
bonds: broken C1-H3; formed O2-H3
reaction energy: -70 ± 4 kJ/mol
barrier: 277 ± 4 kJ/mol

reactant: COc1ccc(C(N=O)[CH2:1][CH2:2][NH2:3])cc1
product: COc1ccc(C(N=O)[CH3:1])cc1.[CH2:2]=[NH:3]
bonds: broken C1-C2, N3-H4; formed C1-H4
reaction energy: 92 ± 4 kJ/mol
barrier: 457 ± 4 kJ/mol